Calculated reactions (electronic energies, gas phase; machine-learned potential, ±0.5 kcal/mol)

C[C:4](C)=C=[N:3][CH2:2][CH3:1] → C[CH:4](C)C#[N:3].[CH2:1]=[CH2:2] (loss of ethylene): broken C1-H5, C2-N3; formed C4-H5; Ea = 38.2 kcal/mol

C[C:3](C)=[C:2]=NC[CH3:1] → C[CH:3](C)[C:2]1=NC[CH2:1]1 (rearrangement): broken C1-H4; formed C1-C2, C3-H4; Ea = 91.2 kcal/mol